Computed reactions, easiest found (gas phase, electronic energies; reactants and products apart; closed-shell steps only)

Reactant: CN1NC1CF.N/C=N/OC=O
Product: CN1C(CF)N1C=O.N/C=N/O
Barrier: 194 ± 4 kJ/mol
Reaction energy: 17 ± 4 kJ/mol

---

Reactant: CO/C(COC(F)(F)F)=N\CS(C)=O
Product: [CH2-][S+]1CNC(COC(F)(F)F)(OC)O1
Barrier: 214 ± 4 kJ/mol
Reaction energy: 69 ± 4 kJ/mol

Reactant: CO/C(COC(F)(F)F)=N\CS(C)=O
Product: C.CS(=O)/C=N\C(=O)COC(F)(F)F
Barrier: 305 ± 4 kJ/mol
Reaction energy: 9 ± 4 kJ/mol

Reactant: CO/C(COC(F)(F)F)=N\CS(C)=O
Product: CO[S+](C)C/N=C(\[O-])COC(F)(F)F
Barrier: 314 ± 4 kJ/mol
Reaction energy: 72 ± 4 kJ/mol

---

Reactant: CC1=C(Br)[SiH2]1.N=CC(Br)CO
Product: CC1=C(N[C@H](Br)[C@@H](Br)CO)[SiH2]1
Barrier: 125 ± 3 kJ/mol
Reaction energy: -102 ± 3 kJ/mol

Reactant: CC1=C(Br)[SiH2]1.N=CC(Br)CO
Product: C[C@]1(OC[C@@H](Br)C=N)[SiH2][C@@H]1Br
Barrier: 224 ± 3 kJ/mol
Reaction energy: -46 ± 3 kJ/mol

Reactant: CC1=C(Br)[SiH2]1.N=CC(Br)CO
Product: C/C(=C\Br)[SiH2]C(=N)C(Br)CO
Barrier: 232 ± 3 kJ/mol
Reaction energy: -173 ± 3 kJ/mol

---

Reactant: C[C@]12N=C(CBr)[C@H]1O2
Product: CC1(C=O)N=C1CBr
Barrier: 90 ± 2 kJ/mol
Reaction energy: -99 ± 2 kJ/mol

Reactant: C[C@]12N=C(CBr)[C@H]1O2
Product: Cc1nc(CBr)co1
Barrier: 121 ± 3 kJ/mol
Reaction energy: -280 ± 2 kJ/mol

---

Reactant: CO/C(CC(C)C)=N/CO
Product: C=O.COC(=N)CC(C)C
Barrier: 189 ± 3 kJ/mol
Reaction energy: 62 ± 3 kJ/mol

---

Reactant: C=CCC/C(=N\C)OC
Product: C=CCN(C)C(=C)OC
Barrier: 203 ± 3 kJ/mol
Reaction energy: 67 ± 3 kJ/mol

Reactant: C=CCC/C(=N\C)OC
Product: C=NC1(OC)CCCC1
Barrier: 217 ± 3 kJ/mol
Reaction energy: -24 ± 3 kJ/mol

Reactant: C=CCC/C(=N\C)OC
Product: C=CC.C=NC(=C)OC
Barrier: 329 ± 9 kJ/mol
Reaction energy: 125 ± 3 kJ/mol

Reactant: C=CCC/C(=N\C)OC
Product: C=CCC[C]NC.C=O
Barrier: 356 ± 3 kJ/mol
Reaction energy: 240 ± 3 kJ/mol

Reactant: C=CCC/C(=N\C)OC
Product: COC1=NCCCCC1
Barrier: 408 ± 3 kJ/mol
Reaction energy: -89 ± 3 kJ/mol

---

Reactant: CO/C(C)=N/CCCO
Product: COC1(C)NCCCO1
Barrier: 206 ± 3 kJ/mol
Reaction energy: -13 ± 3 kJ/mol

Reactant: CO/C(C)=N/CCCO
Product: C=CC/N=C(\C)OC.O
Barrier: 320 ± 3 kJ/mol
Reaction energy: 64 ± 3 kJ/mol

Reactant: CO/C(C)=N/CCCO
Product: C=NC(=C)OC.CCO
Barrier: 364 ± 3 kJ/mol
Reaction energy: 149 ± 3 kJ/mol

Reactant: CO/C(C)=N/CCCO
Product: C=O.C[C]NCCCO
Barrier: 381 ± 3 kJ/mol
Reaction energy: 254 ± 3 kJ/mol

Reactant: CO/C(C)=N/CCCO
Product: C=O.CC/N=C(\C)OC
Barrier: 405 ± 3 kJ/mol
Reaction energy: 90 ± 3 kJ/mol

---

Reactant: CO/C(C)=N\Cc1ccco1
Product: C.CC(=O)/N=C/c1ccco1
Barrier: 290 ± 3 kJ/mol
Reaction energy: -26 ± 3 kJ/mol

---

Reactant: CO/C(CC(C)C)=N\CC(F)(F)F
Product: C=C(NCC(F)(F)F)OC.C=CC
Barrier: 278 ± 4 kJ/mol
Reaction energy: 137 ± 4 kJ/mol

Reactant: CO/C(CC(C)C)=N\CC(F)(F)F
Product: CO/C(=C\C(C)C)NCC(F)(F)F
Barrier: 292 ± 4 kJ/mol
Reaction energy: 47 ± 4 kJ/mol

Reactant: CO/C(CC(C)C)=N\CC(F)(F)F
Product: C.CC(C)CC(=O)/N=C\C(F)(F)F
Barrier: 309 ± 4 kJ/mol
Reaction energy: 30 ± 4 kJ/mol

Reactant: CO/C(CC(C)C)=N\CC(F)(F)F
Product: CC(C)C=C=NCC(F)(F)F.CO
Barrier: 324 ± 4 kJ/mol
Reaction energy: 149 ± 4 kJ/mol

---

Reactant: C[C@H](O)NC[C@H](N)P
Product: CC=O.NCC(N)P
Barrier: 171 ± 2 kJ/mol
Reaction energy: 55 ± 2 kJ/mol

Reactant: C[C@H](O)NC[C@H](N)P
Product: C/C=N/CC(N)P.O
Barrier: 227 ± 2 kJ/mol
Reaction energy: 37 ± 2 kJ/mol

Reactant: C[C@H](O)NC[C@H](N)P
Product: CC(O)NCC=N.P
Barrier: 232 ± 2 kJ/mol
Reaction energy: 68 ± 2 kJ/mol

Reactant: C[C@H](O)NC[C@H](N)P
Product: C=CNCC(N)P.O
Barrier: 236 ± 2 kJ/mol
Reaction energy: 63 ± 2 kJ/mol

Reactant: C[C@H](O)NC[C@H](N)P
Product: C.NC(P)CNC=O
Barrier: 332 ± 2 kJ/mol
Reaction energy: -20 ± 2 kJ/mol

Reactant: C[C@H](O)NC[C@H](N)P
Product: C=NC(C)O.NCP
Barrier: 438 ± 2 kJ/mol
Reaction energy: 93 ± 2 kJ/mol

---

Reactant: C[BH-](C)[O+](C)C
Product: C.COB(C)C
Barrier: 262 ± 2 kJ/mol
Reaction energy: -185 ± 2 kJ/mol

Reactant: C[BH-](C)[O+](C)C
Product: CBOC.CC
Barrier: 335 ± 2 kJ/mol
Reaction energy: -133 ± 2 kJ/mol

Reactant: C[BH-](C)[O+](C)C
Product: C=[B-](C)[O+](C)C.[H][H]
Barrier: 349 ± 2 kJ/mol
Reaction energy: 201 ± 2 kJ/mol

---

Reactant: C=CS(C)(=O)=[O+]C=O
Product: C=C=S(C)(O)=[O+]C=O
Barrier: 297 ± 2 kJ/mol
Reaction energy: 226 ± 2 kJ/mol